Computed reactions, easiest found (gas phase, electronic energies; reactants and products apart)

reaction, barrier, reaction energy (kcal/mol)
C=C(C)CC(=O)N=[N+]=[N-]>>C=C(C)CN=C=O.N#N  27 ± 1  -53 ± 1
C=C(C)CC(=O)N=[N+]=[N-]>>CC12CC(=O)N=NN1C2  48 ± 1  25 ± 1
C=C(C)CC(=O)N=[N+]=[N-]>>C=C(C)C=C=O.[N-]=[N+]=N  58 ± 1  31 ± 1
C#CCCC(=O)N=[N+]=[N-]>>C#CCCc1nnno1  19 ± 1  13 ± 1
C#CCCC(=O)N=[N+]=[N-]>>C#CCCN=C=O.N#N  28 ± 1  -53 ± 1
C#CCCC(=O)N=[N+]=[N-]>>C#CCC=C=O.[N-]=[N+]=N  62 ± 1  37 ± 1
C#CCCC(=O)N=[N+]=[N-]>>[N-]=[N+]=NC1(O)C=C=CC1  87 ± 2  53 ± 1
C#CCCC(=O)N=[N+]=[N-]>>[N-]=[N+]=NC1=CCC=CO1  97 ± 1  -7 ± 1
N#Cc1ccc(CC(=O)N=[N+]=[N-])cc1>>N#Cc1ccc(CN=C=O)cc1.N#N  27 ± 1  -52 ± 1
N#Cc1ccc(CC(=O)N=[N+]=[N-])cc1>>N#Cc1ccc(C=C=O)cc1.[N-]=[N+]=N  61 ± 1  31 ± 1
N#Cc1ccc(CC(=O)N=[N+]=[N-])cc1>>N#Cc1ccc(CC(=[N-])O)c([N+]#N)c1  95 ± 1  47 ± 2
[N-]=[N+]=NC(=O)COC(F)(F)F>>FC(F)(F)OCc1nnno1  20 ± 1  15 ± 1
[N-]=[N+]=NC(=O)COC(F)(F)F>>N#N.O=C=NCOC(F)(F)F  32 ± 1  -57 ± 1
[N-]=[N+]=NC(=O)COC(F)(F)F>>O=C=COC(F)(F)F.[N-]=[N+]=N  71 ± 1  46 ± 1
[N-]=[N+]=NC(=O)COC(F)(F)F>>[N-]=[N+]=N/C(O)=C\OC(F)(F)F  72 ± 1  22 ± 1
CS(=O)(=O)CC(=O)N=[N+]=[N-]>>CS(=O)(=O)CN=C=O.N#N  28 ± 1  -53 ± 1
CS(=O)(=O)CC(=O)N=[N+]=[N-]>>CS(=O)(O)=CC(=O)N=[N+]=[N-]  59 ± 1  37 ± 1
CS(=O)(=O)CC(=O)N=[N+]=[N-]>>CS(=O)(=O)C=C=O.[N-]=[N+]=N  61 ± 1  32 ± 1
CS(=O)(=O)CC(=O)N=[N+]=[N-]>>C=S(=O)(O)CC(=O)N=[N+]=[N-]  66 ± 1  45 ± 1
CS(=O)(=O)CC(=O)N=[N+]=[N-]>>CS(=O)(=O)/C=C(\O)N=[N+]=[N-]  67 ± 1  10 ± 1
[N-]=[N+]=NC(=O)Cc1ccc(F)cc1>>N#N.O=C=NCc1ccc(F)cc1  27 ± 1  -52 ± 1
[N-]=[N+]=NC(=O)Cc1ccc(F)cc1>>O=C=Cc1ccc(F)cc1.[N-]=[N+]=N  59 ± 1  32 ± 1
[N-]=[N+]=NC(=O)Cc1ccc(F)cc1>>N#[N+]c1cc(F)ccc1CC(=[N-])O  95 ± 1  46 ± 2
[N-]=[N+]=NC(=O)Cc1ccc(F)cc1>>[N-]=[N+]=N[C@@]12C=CC(F)=C[C@H]1C(=O)C2  102 ± 1  62 ± 1
C=CC=C.CC(=O)N=[N+]=[N-]>>C=CC1CN=NN1C(C)=O  22 ± 1  -25 ± 1
C=CC=C.CC(=O)N=[N+]=[N-]>>C=CC1CN(C(C)=O)N=N1  23 ± 1  -24 ± 1
C=CC=C.CC(=O)N=[N+]=[N-]>>CC1(N=[N+]=[N-])CC=CCO1  35 ± 1  -14 ± 1
C=C/C=C/OC.[N-]=[N+]=NC(=O)CCN>>C=C[C@@H]1[C@@H](OC)N=NN1C(=O)CCN  29 ± 1  -21 ± 1
C=C/C=C\OC.[N-]=[N+]=NC(=O)CCN>>C=C[C@@H]1[C@H](OC)N=NN1C(=O)CCN  24 ± 1  -21 ± 1
C=CN(C)C.[N-]=[N+]=NC(=O)CF>>CN(C)C(CC(=O)CF)N=[N+]=[N-]  17 ± 1  -14 ± 1
C=CN(C)C.[N-]=[N+]=NC(=O)CF>>CN(C)C1CN(C(=O)CF)N=N1  22 ± 1  -26 ± 1
C=CN(C)C.[N-]=[N+]=NC(=O)CF>>C[N+](C)=CC/N=N/N=C(\[O-])CF  40 ± 1  15 ± 1
CC(=O)N=[N+]=[N-].CC(=O)O>>CC(=O)OC(C)(O)N=[N+]=[N-]  14 ± 1  0 ± 1
CC(=O)N=[N+]=[N-].CC(=O)O>>CC(=O)N1N=NOC1(C)O  36 ± 1  17 ± 1
CC(=O)N=[N+]=[N-].N>>CC(N)=O.[N-]=[N+]=N  31 ± 1  -2 ± 1
CC(=O)N=[N+]=[N-].N>>C/C(O)=N/N=N\N  35 ± 1  10 ± 1
CC(=O)N=[N+]=[N-].N>>CC(N)(O)N=[N+]=[N-]  38 ± 1  0 ± 1
CC(=O)N=[N+]=[N-].N>>C/C(O)=N/[N+](=[N-])N  43 ± 1  42 ± 1